Isomers by computed energy, kJ/mol (gas phase, no zero-point energy; best shapes found; ±3 kJ/mol)

| isomer | energy |
|---|---|
| CC(=O)NCC(=S)CCO | 0 |
| CC(=O)N/C=C(/S)CCO | 8 |
| CC(=O)NC/C(S)=C/CO | 10 |
| CC1=NCC(S)(CCO)O1 | 17 |
| CC(=O)NCC1(S)CCO1 | 38 |
| C/C(O)=[NH+]/C/C([S-])=C\CO | 119 |

| isomer | energy |
|---|---|
| O=CC1=C(Cl)C(=S)CC1 | 0 |
| C=C/C(C=O)=C(/Cl)C=S | 115 |
| S=C=C(Cl)C1=COCC1 | 122 |
| CCC(=C=O)C(Cl)=C=S | 134 |
| O=CC1(C(Cl)=C=S)CC1 | 152 |
| ClC#CSOC=C1CC1 | 402 |

| isomer | energy |
|---|---|
| CC1(C)OC=NC1F | 0 |
| C[C@@]1(F)C=N[C@@H](O)C1 | 21 |
| CC(C)(F)/C=N\C=O | 45 |
| CO/C=N\C=C(/C)F | 136 |

| isomer | energy |
|---|---|
| C[C@@H]1O[C@@H](N)C[C@@H]1O | 0 |
| C[C@H](O)[C@H](C)OC=N | 18 |
| C[C@H](N)O[C@@H](C)C=O | 38 |
| C[C@H](O)[C@@H](O)CC=N | 43 |